Computed activation energies (electronic energies, gas phase; ±0.6 kcal/mol)

reaction, barrier (kcal/mol)
C=CC=C=C(C)/C=N/N>>CC1=CN(N)CC2C=C12  50.6
C=CC=C=C(C)/C=N/N>>C=CC=C=C(C)C#N.N  63.8
C=CC=C=C(C)/C=N/N>>C=C/C=C\C(=C)/C=N/N  69.6
C=CC=C=C(C)/C=N/N>>C/C=C\C1=C(C)C/1=N/N  71.4
C=C(C#N)[Si-](S)[NH2+]C1=N[SiH2]1>>CC(=C=N[SiH]1N=C1N)[Si-]=[SH+]  47.7